Calculated relative energies of isomers, kcal/mol (electronic energies, gas phase; best shapes found; machine-learned potential)

isomer,energy
C/C(C=O)=N/CCl,0.0
C=C(CO)/N=C\Cl,5.7 ± 0.5
CC1(/N=C\Cl)CO1,12.6 ± 0.5

isomer,energy
CPCc1ccccc1,0.0
CP1CC2=CC=CCC21,30.0 ± 0.7
CP1CC12C=CCC=C2,31.1 ± 0.6

isomer,energy
C/N=C(/C=O)N(C)C#N,0.0
C/N=C(\C=O)N(C)C#N,0.3 ± 0.6
CN(C#N)C1=CON1C,60.5 ± 0.6

isomer,energy
O=C(O)C1=NC(CCl)SC1,0.0
[O-]/C(O)=C1\CSC(CCl)=[NH+]1,20.8 ± 0.7
O=C(O)/C(CS)=N/C=C/Cl,22.0 ± 0.7
O=C(O)C(C=S)/N=C/CCl,25.5 ± 0.7
O=C(O)C(C=S)/N=C\CCl,27.9 ± 0.7

isomer,energy
NCCPCl,0.0
NCPCCl,19.1 ± 0.3
C=[PH](Cl)CN,25.1 ± 0.4
C=[PH](N)CCl,29.8 ± 0.4

isomer,energy
CC[C@@H]1C[C@@H](C=O)C1=O,0.0
CCC1C/C(=C/O)C1=O,1.7 ± 0.4
CCC1CC(C=O)=C1O,5.4 ± 0.4
C/C=C\CC(=C=O)CO,14.2 ± 0.4

isomer,energy
O=C1CSN=CO1,0.0
O=C=CSNC=O,12.7 ± 0.5
OC1=CSN=CO1,22.1 ± 0.5
O=C=CS/N=C\O,23.9 ± 0.5
O=C1CSN[C]O1,36.0 ± 0.5

isomer,energy
CC1CCC/C1=N\S,0.0
CC1=C(NS)CCC1,7.7 ± 0.6
CCCC(C)=C=NS,29.1 ± 0.6

isomer,energy
C=NC(=N)/C=C(/N)O,0.0
C=NC(=N)/C=C(\N)O,5.5 ± 0.6
C=NC(=N)CC(=N)O,6.1 ± 0.6
C=NC1=CC(N)(O)N1,34.2 ± 0.6

isomer,energy
CS(=O)CPC=O,0.0
CS(=O)C/P=C/O,4.9 ± 0.5
C[S+](O)C=[PH]=C[O-],18.0 ± 0.5
[CH2-][S+]1CPC(O)O1,20.2 ± 0.5
C[S+]1[CH-]PC(O)O1,21.0 ± 0.5
[CH2-][S+](O)CPC=O,29.7 ± 0.5